Partners for FC1=CCC1: lowest calculated barriers found (electronic energies, gas phase; relative to separate molecules; machine-learned potential)

| partner | products | barrier (kcal/mol) | reaction energy (kcal/mol) |
|---|---|---|---|
| ozone | F[C@]12CC[C@H]1OOO2 | 2.5 ± 0.9 | -67.0 ± 1.1 |
| nitrone | CN1C[C@H]2CC[C@@]2(F)O1 | 13.0 ± 0.6 | -43.6 ± 0.7 |
| methylenetrimethylphosphorane | CP(C)(C)(F)CC1=CCC1 | 18.4 ± 0.8 | -47.7 ± 0.7 |
| phosphaethene | FC1=CCC1CP | 19.2 ± 0.5 | -25.1 ± 0.5 |
| imidazole | F[C@]12CC[C@H]1[C@H]1C=N[C@@H]2N1 | 27.3 ± 0.7 | -8.0 ± 0.7 |
| aniline | NC1=C[C@H]2C=C[C@@H]1[C@@H]1CC[C@]21F | 34.6 ± 0.8 | -6.7 ± 0.9 |